Lowest calculated barriers found (electronic energies, gas phase; reactants and products apart; closed-shell steps only)

# CCC1CSOC(C)(C)C1

| product | barrier (kcal/mol) | reaction energy (kcal/mol) | kind |
|---|---|---|---|
| C=C(C)CC(CC)CSO | 65.6 ± 0.7 | +15.7 ± 0.7 |  |
| CCC(C=C(C)C)CSO | 67.7 ± 0.7 | +14.0 ± 0.7 |  |
| CCC(C=S)CC(C)(C)O | 68.8 ± 0.7 | +3.6 ± 0.7 |  |
| CC(C)(O)CC1CCSC1 | 80.9 ± 2.1 | -12.3 ± 0.7 |  |
| CC/C=C/SOC(C)(C)C | 114.1 ± 0.7 | +18.2 ± 0.7 |  |
| CC[C@@H]1CC[C@@H](C)OSC1 | 135.8 ± 2.1 | +4.8 ± 0.7 |  |

* * *

# CN1C(=O)N(CF)N1O.O=C=C/C=N/S

| product | barrier (kcal/mol) | reaction energy (kcal/mol) | kind |
|---|---|---|---|
| CN1C(=O)N(CF)N1OC(=O)C/C=N/S | 37.1 ± 1.1 | -31.4 ± 1.1 | addition |

* * *

# C=C(CO)N=N.CO/C(F)=C\F

| product | barrier (kcal/mol) | reaction energy (kcal/mol) | kind |
|---|---|---|---|
| C=C(CO)[N-][NH2+]CO/C(F)=C\F | 50.4 ± 2.2 | +12.0 ± 0.9 | addition |

* * *

# CC1=C(C)C(O)SCO1

| product | barrier (kcal/mol) | reaction energy (kcal/mol) | kind |
|---|---|---|---|
| C=S.CC(=O)/C(C)=C\O | 39.1 ± 0.6 | +15.1 ± 0.6 | retro-[4+2] cycloaddition |
| C/C(C=O)=C(\C)OCS | 52.0 ± 0.6 | +12.0 ± 0.6 |  |
| C=S.CC(=O)C(C)C=O | 60.4 ± 0.6 | +19.9 ± 0.6 |  |
| C=C1OCSC=C1C.O | 71.2 ± 0.6 | +11.0 ± 0.6 | loss of water |
| C=C=C(C)C(O)SCO | 85.3 ± 0.6 | +27.1 ± 0.6 |  |